Easiest reactions found, calculated (electronic energies, gas phase; products apart; closed-shell steps only; from a machine-learned potential)

{"reactant": "CC(C)(CBr)SNCl", "reactions_kcal_mol": [{"product": "CC(C)(Br)CSNCl", "barrier": 44, "reaction_energy": 0, "error": 1}, {"product": "CCC(C)(Br)SNCl", "barrier": 67, "reaction_energy": 2, "error": 1}]}

{"reactant": "C/C(F)=C(/Cl)C(C)O", "reactions_kcal_mol": [{"product": "C=C(F)/C(Cl)=C/C.O", "barrier": 63, "reaction_energy": 10, "error": 1, "type": "loss of water"}, {"product": "C.C/C(F)=C(/Cl)C=O", "barrier": 89, "reaction_energy": 12, "error": 1, "type": "loss of methane"}]}

{"reactant": "C=C=COC1(OC)C=NC1", "reactions_kcal_mol": [{"product": "C=C(C=O)N1C=C(OC)C1", "barrier": 32, "reaction_energy": -24, "error": 1, "type": "[3,3] sigmatropic shift"}, {"product": "C=C=CO/C(=C/N=C)OC", "barrier": 38, "reaction_energy": -5, "error": 1, "type": "ring opening"}, {"product": "C=C=C=O.COC1=CNC1", "barrier": 52, "reaction_energy": 17, "error": 1}, {"product": "C=CC=O.COC1=CN=C1", "barrier": 55, "reaction_energy": 22, "error": 1}]}

{"reactant": "CNC(C)(CF)SN", "reactions_kcal_mol": [{"product": "C/N=C(\\C)CF.[NH3+][S-]", "barrier": 31, "reaction_energy": 37, "error": 1}, {"product": "C/N=C(\\C)CF.NS", "barrier": 47, "reaction_energy": 22, "error": 1}, {"product": "C=C(CF)SN.CN", "barrier": 72, "reaction_energy": 24, "error": 1, "type": "loss of methylamine"}]}

{"reactant": "CCC#CC(=C=O)CC", "reactions_kcal_mol": [{"product": "C/C=C\\C#CCC.[C-]#[O+]", "barrier": 72, "reaction_energy": -2, "error": 1, "type": "loss of carbon monoxide"}, {"product": "CCC(=C=C1CC1)C=O", "barrier": 79, "reaction_energy": 13, "error": 2}, {"product": "CC=C=C1C(=O)C1CC", "barrier": 98, "reaction_energy": 27, "error": 1}]}

{"reactant": "CCC#CC(S)C=S", "reactions_kcal_mol": [{"product": "CCC#C[C@H]1S[C@H]1S", "barrier": 34, "reaction_energy": -3, "error": 1}, {"product": "CCc1cc(S)cs1", "barrier": 38, "reaction_energy": -53, "error": 1}, {"product": "CCC1=C=CC(S)S1", "barrier": 38, "reaction_energy": 20, "error": 2}, {"product": "CCC1=C=C(S)CS1", "barrier": 45, "reaction_energy": 7, "error": 1}, {"product": "CCC(=C=CS)C=S", "barrier": 49, "reaction_energy": -8, "error": 1, "type": "[1,3] shift of a group"}, {"product": "CC/C=C1/SC1C=S", "barrier": 56, "reaction_energy": -12, "error": 1}, {"product": "CCC#C/C(S)=C\\S", "barrier": 57, "reaction_energy": -6, "error": 1, "type": "[1,3] hydrogen shift"}, {"product": "CC=C=C=CC=S.S", "barrier": 65, "reaction_energy": 19, "error": 1, "type": "loss of hydrogen sulfide"}]}

{"reactant": "CN1SC([O-])=C=[S+]1", "reactions_kcal_mol": [{"product": "C/N=[S+]\\C([O-])=C=S", "barrier": 25, "reaction_energy": 21, "error": 2, "type": "ring opening"}]}

{"reactant": "CC(=S)SC1=CCCC1", "reactions_kcal_mol": [{"product": "C[C@]1(S)S[C@@]12C=CCC2", "barrier": 55, "reaction_energy": 5, "error": 1}, {"product": "C[C@H]1SC2=CCC[C@@H]2S1", "barrier": 62, "reaction_energy": -8, "error": 1}, {"product": "C=C=S.S=C1CCCC1", "barrier": 63, "reaction_energy": 31, "error": 1}, {"product": "CC=S.S=C1C=CCC1", "barrier": 84, "reaction_energy": 23, "error": 1}]}